Easiest reactions found, calculated (gas phase, no zero-point energy; products apart, ions in contact; closed-shell steps only)

Reactions of CB(C)CN(N)C(C)=S
→ C[B-](C)=CN([NH3+])C(C)=S: ΔE 37.0 ± 0.6 kcal/mol, activation energy 50.0 ± 0.7 kcal/mol
→ CB1CN(N)C(C)(S)C1: ΔE 3.3 ± 0.6 kcal/mol, activation energy 74.8 ± 0.7 kcal/mol
→ C=C1S[B-](C)(C)C[NH+]1N: ΔE 12.1 ± 0.6 kcal/mol, activation energy 76.0 ± 0.7 kcal/mol
→ C.CB(C)C1C(=S)N1N: ΔE 44.7 ± 0.6 kcal/mol, activation energy 94.5 ± 0.7 kcal/mol

Reactions of CCCC#CC(=C=N)OC
→ C=O.CCCC=C=C=C=N: ΔE 11.2 ± 0.7 kcal/mol, activation energy 54.3 ± 0.7 kcal/mol
→ CCCC#CC1(OC)C=N1: ΔE 8.6 ± 0.7 kcal/mol, activation energy 61.8 ± 0.7 kcal/mol
→ CCC=C=C=C(C=N)OC: ΔE -10.9 ± 0.7 kcal/mol, activation energy 62.4 ± 0.7 kcal/mol
→ C=[O+][C-](C#CCCC)C=N: ΔE 18.9 ± 0.7 kcal/mol, activation energy 73.1 ± 2.1 kcal/mol

Reactions of COCC([O-])O
→ O.[O-]C1COC1: ΔE 3.3 ± 0.2 kcal/mol, activation energy 30.6 ± 0.2 kcal/mol
→ COCC(=O)[O-].[H][H]: ΔE -15.1 ± 0.2 kcal/mol, activation energy 32.3 ± 0.2 kcal/mol
→ COC([O-])CO: ΔE -8.4 ± 0.2 kcal/mol, activation energy 34.0 ± 0.2 kcal/mol
→ CO[CH-]C(O)O: ΔE 28.9 ± 0.2 kcal/mol, activation energy 44.7 ± 0.2 kcal/mol
→ C=C([O-])O.CO: ΔE -21.5 ± 0.2 kcal/mol, activation energy 62.1 ± 0.4 kcal/mol
→ CO.O=CC[O-]: ΔE 5.1 ± 0.2 kcal/mol, activation energy 74.6 ± 0.2 kcal/mol

Reactions of C/C=C(/CN)CS
→ CCC1(CN)CS1: ΔE -5.2 ± 0.5 kcal/mol, activation energy 51.9 ± 0.5 kcal/mol
→ C=CC(=C)CN.S: ΔE 19.2 ± 0.5 kcal/mol, activation energy 54.9 ± 0.5 kcal/mol
→ C=CC(=C)CS.N: ΔE 13.1 ± 0.5 kcal/mol, activation energy 75.0 ± 0.5 kcal/mol
→ CCC1(CS)CN1: ΔE 9.0 ± 0.5 kcal/mol, activation energy 76.5 ± 0.5 kcal/mol

Reactions of C=C=C(N)N(O)C(F)=S
→ NC#CCS/C(F)=N/O: ΔE 5.3 ± 0.6 kcal/mol, activation energy 32.0 ± 0.6 kcal/mol
→ C=C(C(F)=S)/C(N)=N/O: ΔE -32.0 ± 0.6 kcal/mol, activation energy 34.0 ± 0.7 kcal/mol
→ CC1=C(N)N(C(F)=S)O1: ΔE -5.7 ± 0.6 kcal/mol, activation energy 56.5 ± 0.7 kcal/mol

Reactions of CON(C)/N=C(/C)O
→ C/N=N/C(C)=O.CO: ΔE -10.3 ± 0.6 kcal/mol, activation energy 16.1 ± 0.6 kcal/mol
→ C/N=N/C(C)O.C=O: ΔE -6.2 ± 0.6 kcal/mol, activation energy 30.8 ± 0.6 kcal/mol

Reactions of C=C1CC1(CO)CSN
→ C=O.CC1=C(CSN)C1: ΔE 32.8 ± 0.6 kcal/mol, activation energy 57.2 ± 0.6 kcal/mol
→ C#CCC(CO)CSN: ΔE -3.8 ± 0.6 kcal/mol, activation energy 77.6 ± 2.1 kcal/mol

Reactions of C=NC/C=C1/C(=C)C1C
→ C#N.C=C[C@@H]1C(=C)[C@H]1C: ΔE -6.6 ± 0.6 kcal/mol, activation energy 42.2 ± 0.6 kcal/mol
→ C=NCC1C(=C)/C1=C/C: ΔE -1.6 ± 0.6 kcal/mol, activation energy 47.0 ± 2.1 kcal/mol
→ C=C=C(C=C)CCN=C: ΔE -15.1 ± 0.6 kcal/mol, activation energy 73.6 ± 0.6 kcal/mol